Hydrogen shift, calculated barrier (electronic energies, gas phase; closed-shell steps only; ±0.6 kcal/mol)

(barrier; kcal/mol)
- C/[S+]=C1/OC[BH-](C)O1 → CSC1OCB(C)O1: 37.6
- O=NC1=C(CBr)CNN1 → [O-]/N=C1\[NH+]=NCC1CBr: 51.7
- CN1[C]C2=CC2(O)C1 → C[N+]1=CC2(O)CC2=[C-]1: 56.5
- CN1CCC(N)=N1 → C[NH+]1CC=C(N)[N-]1: 57.5
- C[C@@H]1N=C=NC(=O)[C@H]1O → CC1NC#[N+]C([O-])=C1O: 58.7
- CC1=C(Cl)N(C)CO1 → CC1OC=[N+](C)[C-]1Cl: 63.2
- CN(CO)CC1CCBO1 → CN(CO)CC1=[O+][BH2-]CC1: 64.7
- COC1C(=O)CCC1=C=S → CO[C@@H]1C([O-])=CC[C@@H]1C#[S+]: 70.1
- O[C@@H]1[C@H]2NCC[C@]1(P)CO2 → O[C-]1[C@H]2[NH2+]CC[C@]1(P)CO2: 71.1
- PC#CC1CCCN1 → PC#CC1[CH-]CC[NH2+]1: 76.4
- CC[C@@]1(F)NCC[C@@]1(F)S → CC[C@@]1(F)[NH2+]C[CH-][C@@]1(F)S: 76.7
- CC1=CC(=O)C(C)CN1 → CC1=[NH+]CC(C)=C([O-])C1: 80.7